[R]C=C=O with phenol ([4+2] cycloaddition): computed barriers for 8 substituents R (electronic energies, gas phase; relative to separate molecules; lowest routes found)

R = fluoro: O=C=CF.Oc1ccccc1 → O=C1[C@@H]2C=C[C@@](O)(C=C2)[C@H]1F

| R | barrier (kcal/mol) | reaction energy (kcal/mol) |
|---|---|---|
| fluoro | 36.0 ± 0.8 | -16.6 ± 0.8 |
| cyanomethyl | 32.2 ± 1.0 | -4.8 ± 0.9 |
| carboxy | 40.4 ± 0.6 | +2.2 ± 0.5 |
| H | 45.0 ± 0.5 | 0.0 ± 0.4 |
| cyano | 38.2 ± 0.9 | -0.9 ± 0.8 |
| methyl | 42.4 ± 0.5 | -3.1 ± 0.5 |
| chloromethyl | 36.4 ± 0.9 | -3.8 ± 0.8 |
| bromo | 36.2 ± 0.9 | -9.2 ± 0.8 |